Isomers, calculated energies in kcal/mol (gas phase, electronic energies; best shapes found; machine-learned potential, ±0.6 kcal/mol)

O=C1CC=CC(Br)S1  0
O=C1C[C@H]2[C@@H](Br)[C@H]2S1  6
OC1=CC=CC(Br)S1  9
O=C=C/C=C\C(S)Br  27

N=C1OPCC(C(=N)C=S)O1  0
N=C1[C@H]2CPOC(=N[C@H]1S)O2  1
N=C1C(=O)CPO/C=N/C1S  4
N=C1[C@H]2CPOC(=[NH+][C@H]1[S-])O2  21

C=C(CC=O)NCO  0
OCNC1=CCOC1  2
C=C/C(C[O-])=[NH+]/CO  55

CC(=O)C(=O)OB(O)O  0
O=C(O)/C(O)=C/B(O)O  20
O=C(O)C(=O)CB(O)O  22
O=C(O)/C(O)=C\B(O)O  25
O=C1CB(O)OC1(O)O  31
O=C1OC1(O)CB(O)O  52
O=C(C=[B-](O)O)C(O)=[OH+]  65